Calculated reactions (gas phase, electronic energies; closed-shell steps only; from a machine-learned potential)

Reactions of OCCCBCc1ccccc1
- C=O.CCBCc1ccccc1: barrier 92.7 ± 0.8 kcal/mol  (loss of formaldehyde)
Reactions of CCCC(CC)SC(C)=N
- CC(N)=S.CC/C=C/CC: barrier 48.0 ± 0.7 kcal/mol
- CC(N)=S.CC/C=C\CC: barrier 54.3 ± 0.7 kcal/mol
- C=C(N)SC(CC)CCC: barrier 66.5 ± 0.7 kcal/mol  ([1,3] hydrogen shift)
- C.CCCC(CC)SC#N: barrier 103.3 ± 0.7 kcal/mol  (loss of methane)
Reactions of CC(=O)CC(CNC(C)=O)N=O
- CC(=O)C/C(CNC(C)=O)=[NH+]\[O-]: barrier 31.3 ± 0.8 kcal/mol
- C=NC(C)=O.CC(=O)C/C=N\O: barrier 40.0 ± 0.8 kcal/mol
- CC(=O)C/C(CNC(C)=O)=N\O: barrier 65.1 ± 0.8 kcal/mol  ([1,3] hydrogen shift)
- C=C(O)NCC(CC(C)=O)N=O: barrier 65.2 ± 0.8 kcal/mol  ([1,3] hydrogen shift)
- CC(=O)NCC(/C=C(/C)O)N=O: barrier 70.6 ± 0.8 kcal/mol  ([1,3] hydrogen shift)
- CC(=O)N1C[C@H](N=O)C[C@@]1(C)O: barrier 75.9 ± 0.8 kcal/mol
- C.CC(=O)N1CC(N=O)CC1=O: barrier 82.0 ± 0.8 kcal/mol  (loss of methane)
- C=C=O.CC(=O)NCC(C)N=O: barrier 87.3 ± 0.8 kcal/mol  (loss of ketene)
- C.CC(=O)CC(CN=C=O)N=O: barrier 87.8 ± 0.8 kcal/mol  (loss of methane)
Reactions of CC(N)SSCNO
- C=NO.CC(N)[SH]=S: barrier 34.4 ± 0.6 kcal/mol
- CC=[NH2+].ONCS[S-]: barrier 37.9 ± 0.6 kcal/mol  (dissociation)
- CC=N.ONCSS: barrier 40.6 ± 0.6 kcal/mol
- CC(N)SSC=N.O: barrier 60.9 ± 0.6 kcal/mol  (loss of water)
- CC(SN)SCNO: barrier 74.3 ± 0.7 kcal/mol
- CSSC(C)N.N=O: barrier 108.1 ± 0.6 kcal/mol
Reactions of CC(CO)C(C)(C)S
- C=C(C)C(C)CO.S: barrier 61.7 ± 0.6 kcal/mol  (loss of hydrogen sulfide)
- C=C(C)C(C)(C)S.O: barrier 70.9 ± 0.6 kcal/mol  (loss of water)
- CC(C)=S.CCCO: barrier 72.3 ± 0.6 kcal/mol
- C.CC(=S)C(C)CO: barrier 86.8 ± 2.1 kcal/mol  (loss of methane)
- C=O.CCC(C)(C)S: barrier 92.5 ± 0.6 kcal/mol  (loss of formaldehyde)
Reactions of CC1CCC(C)(C)P1C
- C=CCCC(C)(C)PC: barrier 73.4 ± 0.7 kcal/mol
- C[C@H]1CC[C@@H](C)P(C)C1: barrier 111.7 ± 2.1 kcal/mol
Reactions of C=CCC(CO)C(C)C
- CC(C)[C@H]1CO[C@H](C)C1: barrier 52.6 ± 0.4 kcal/mol
- C=CCC(=C)C(C)C.O: barrier 72.5 ± 0.4 kcal/mol  (loss of water)
- C=CCCC(C)C.C=O: barrier 91.0 ± 0.4 kcal/mol  (loss of formaldehyde)
- CC(C)[C@H]1C[C@@H](C)[C@@H]1O: barrier 92.7 ± 0.4 kcal/mol
- C[C@H]1C[C@H](CO)C1(C)C: barrier 95.5 ± 0.4 kcal/mol
- CC1(C)CCCC1CO: barrier 101.6 ± 0.4 kcal/mol
Reactions of C=CC(N)(Br)C#CC
- C=CC(=[NH2+])C#CC.[Br-]: barrier 13.8 ± 0.6 kcal/mol  (dissociation)
- C=C=C1[C@H](C)[C@]1(N)Br: barrier 60.0 ± 0.6 kcal/mol
- C=C=C1[C@H](C)[C@@]1(N)Br: barrier 60.8 ± 0.6 kcal/mol
- CC1C=CC(N)=C1Br: barrier 74.5 ± 0.6 kcal/mol
- C#C.CC=C=C(N)Br: barrier 74.7 ± 0.6 kcal/mol  (loss of acetylene)
- CC#C[C@]1(Br)N[C@@H]1C: barrier 80.2 ± 0.6 kcal/mol